Calculated reactions (gas phase, no zero-point energy; ±0.9 kcal/mol)

reactant: COC[N+]#CCc1ccc(Cl)cc1
product: C[OH+]CN=C=Cc1ccc(Cl)cc1
barrier: 42 kcal/mol